Calculated reaction energies (gas phase, no zero-point energy; reactants and products apart; from a machine-learned potential)

Start: CC(C)C1=CC(CO)O1

| product | reaction energy (eV) | kind |
|---|---|---|
| CC(C)C(=O)/C=C/CO | -0.94 ± 0.02 | ring opening |
| CC(C)C(=O)/C=C\CO | -0.98 ± 0.02 | ring opening |
| C=O.CC(C)C1C=CO1 | 1.11 ± 0.02 | loss of formaldehyde |
| C#CC(C)C.O=CCO | 0.83 ± 0.02 | retro-[2+2] cycloaddition |

* * *

Start: C=C1CNC(=C=NS[SiH3])C1

| product | reaction energy (eV) | kind |
|---|---|---|
| C=C1CN=C(C#N)C1.[SiH3]S | -1.12 ± 0.03 |  |
| C=C1C[NH+]=C(/C=N/[SiH2][S-])C1 | -1.24 ± 0.03 |  |
| C=C1[CH-][NH+]=C(/C=N\S[SiH3])C1 | -0.22 ± 0.03 | [1,4] hydrogen shift |

* * *

Start: C[Si@@H]1C[C@@](C)(Br)C1

| product | reaction energy (eV) | kind |
|---|---|---|
| C=C(C)C[SiH](C)Br | -1.29 ± 0.02 |  |
| C=[SiH]CC(C)(C)Br | 1.18 ± 0.02 |  |
| C=C(Br)C[SiH](C)C | -0.05 ± 0.02 |  |

* * *

Start: C#CS.CBC=C(O)O

| product | reaction energy (eV) | kind |
|---|---|---|
| C=C=S.CBCC(=O)O | -1.18 ± 0.03 |  |
| C=C(S)B(C)C=C(O)O | -2.04 ± 0.03 | addition |

* * *

Start: BOC(=S)CF.S=C1NC1=S

| product | reaction energy (eV) | kind |
|---|---|---|
| FCC(=S)OBSC1NC1=S | -2.07 ± 0.03 | addition |
| BOC1(CF)SSC2=C(N2)S1 | 0.35 ± 0.03 | [4+2] cycloaddition |
| BOC(CF)SSC1=NC1=S | -1.06 ± 0.03 | addition |

* * *

Start: CO[C@H]([SiH3])O[C@@H](Cl)OC

| product | reaction energy (eV) | kind |
|---|---|---|
| COC([SiH3])Cl.COC=O | -0.39 ± 0.03 |  |
| COC(O)Cl.COC=[SiH2] | 1.37 ± 0.03 |  |
| C.CO[C@H]1O[C@@H](Cl)O[SiH2]1 | -1.66 ± 0.03 | loss of methane |